Computed reactant, transition state and product (electronic energies, gas phase; ±0.5 kcal/mol)

C=NC([SiH3])(S)C(C)C → C/N=C(/[SiH3])S.C=CC (loss of propene)

Reactant (Å):
C -0.1 -0.7 2.7
N -0.4 0.1 1.7
C 0.3 0.1 0.5
Si 1.2 1.8 0.6
S 1.6 -1.2 0.3
C -0.8 0.1 -0.6
C -0.2 0.3 -2.0
C -1.6 -1.2 -0.6
H 0.7 -1.4 2.6
H -0.7 -0.7 3.6
H 0.3 2.9 0.5
H 2.2 1.9 -0.5
H 2.0 1.8 1.9
H 2.2 -0.6 -0.7
H -1.4 1.0 -0.4
H 0.5 -0.5 -2.3
H 0.4 1.2 -2.1
H -1.0 0.4 -2.8
H -1.0 -2.0 -0.8
H -2.1 -1.3 0.4
H -2.4 -1.1 -1.4

Transition state (Å), 55.1 kcal/mol above it:
C -0.6 -1.1 2.1
N -0.2 0.2 1.8
C 0.6 0.3 0.8
Si 1.2 2.1 0.6
S 1.8 -1.0 0.5
C -0.9 0.1 -0.8
C 0.0 -0.0 -2.0
C -1.6 -1.0 -0.4
H 0.1 -1.9 2.0
H -1.4 -1.2 2.8
H 0.1 3.0 0.5
H 2.0 2.2 -0.7
H 2.1 2.5 1.7
H 2.6 -0.3 -0.4
H -1.3 1.1 -0.6
H 0.5 -1.0 -2.1
H 0.8 0.7 -2.1
H -0.6 0.1 -2.9
H -1.5 -1.9 -0.9
H -1.2 -1.3 0.9
H -2.7 -0.8 -0.1

Product (Å), at +15.6 kcal/mol:
C -0.4 -1.1 2.4
N -0.1 0.2 2.0
C 0.9 0.3 1.2
Si 1.4 2.1 0.7
S 1.8 -1.1 0.6
C -1.4 0.1 -1.5
C -0.2 0.1 -2.5
C -1.9 -1.0 -1.0
H 0.4 -1.7 2.9
H -1.2 -1.1 3.2
H 0.2 2.9 0.6
H 2.1 2.0 -0.5
H 2.3 2.6 1.8
H 2.6 -0.4 -0.2
H -1.7 1.1 -1.2
H 0.1 -0.9 -2.7
H 0.6 0.6 -2.1
H -0.5 0.6 -3.4
H -1.6 -2.0 -1.3
H -0.8 -1.7 1.6
H -2.8 -0.9 -0.3

Bond lengths, start to saddle to product (Å; atoms in order): C3–C6 1.55, 2.25, 3.54; C8–H20 1.09, 1.35, 2.91; C1–H20 3.09, 1.38, 1.09


O=C(F)[C@@H]1[C@H]2S[C@H]21 → O=C(F)/C=C\C=S

Reactant (Å):
O 2.1 1.5 -0.6
C 1.4 0.7 -0.2
F 1.9 -0.3 0.6
C -0.1 0.5 -0.4
C -0.6 -1.0 -0.4
S -2.4 -0.6 -0.2
C -0.9 -0.1 0.7
H -0.5 1.2 -1.1
H -0.1 -1.9 -0.4
H -0.7 -0.2 1.8

Transition state (Å), 33.2 kcal/mol above it:
O 1.8 1.8 -0.3
C 1.3 0.8 0.1
F 1.7 0.1 1.1
C 0.2 0.2 -0.6
C -0.2 -1.2 -0.4
S -2.5 -0.4 0.2
C -0.9 -0.4 0.6
H -0.2 0.7 -1.5
H -0.6 -1.9 -1.1
H -0.5 -0.1 1.6

Product (Å), at -24.4 kcal/mol:
O 2.4 1.4 -0.4
C 1.5 0.9 -0.0
F 1.2 0.8 1.3
C 0.5 0.2 -0.9
C -0.6 -0.5 -0.5
S -2.6 -1.5 1.0
C -1.2 -0.7 0.8
H 0.8 0.2 -1.9
H -1.2 -0.9 -1.3
H -0.6 -0.3 1.6

Bond lengths, start to saddle to product (Å; atoms in order): C4–C7 1.51, 1.72, 2.52; C5–S6 1.79, 2.54, 2.69